Addition, calculated (gas phase, electronic energies; relative to separate molecules; closed-shell steps only)

barrier, reaction energy in kcal/mol
- CC(F)C=C=N.NC(=O)P1CC1 → C/C(F)=C\C(=N)C(N)(O)P1CC1: 54.4 ± 0.8, -6.6 ± 0.8
- OC1=CC1.Oc1ccccc1 → O=C1C[C@H]1[C@H]1C=CC=C(O)C1: 37.5 ± 0.5, -13.5 ± 0.5
- C=CC1=CC1.CC(=O)O → CC(=O)OCCC1=CC1: 36.9 ± 0.4, -11.8 ± 0.4
- C=CNCCF.CC#CC(N)O → CC(=C=C(N)O)C(C)NCCF: 40.4 ± 0.8, -22.8 ± 0.8
- C/C(C=O)=C\N.ClC1(Cl)C=C1 → C=C(C=O)[C@H](N)[C@@H]1CC1(Cl)Cl: 32.7 ± 0.8, -34.5 ± 0.8
- C=P.CC(C)C1=CC1 → CPC1(C(C)C)C=C1: 14.3 ± 0.6, -25.3 ± 0.6
- C1=C(c2ccncc2)C1.C1=CCC=C1 → C1=CC(C2CC(C3=CC3)=CC=N2)C=C1: 45.6 ± 1.0, 4.9 ± 1.0
- Clc1ccc(C2=CC2)cc1.S → SC1(C2=CC2)C=CC(Cl)=CC1: 57.7 ± 2.2, 18.2 ± 0.8
- BO.FC(F)(F)C1=CC1 → OB[C@H]1C[C@@H]1C(F)(F)F: 8.0 ± 0.6, -68.8 ± 0.6
- O=COO.[SiH3]C1=CC1 → OOCO[SiH2]C1=CC1: 39.7 ± 0.6, -32.3 ± 0.6
- C1=CC1.C1=CCC=C1 → C1=CC(C2C=C2)CC1: 53.0 ± 0.3, -20.5 ± 0.3
- F.Fc1ccc(C2=CC2)cc1 → FC1=CC=C(C2=CC2)CC1F: 63.7 ± 0.8, 19.1 ± 0.8
- C1=C(c2ccco2)C1.O → OC1(C2=CC2)C=CCO1: 65.4 ± 0.4, 7.0 ± 0.4
- CSC1=CC1.c1cc[nH]c1 → C1=CC(CSC2=CC2)NC1: 70.5 ± 0.7, 5.2 ± 0.7
- C#N.OC1=CC1 → N=CC1CC1=O: 21.5 ± 0.4, -33.2 ± 0.4
- C=C=NCCCl.C[C@H](Br)[C@H]1NS1 → C=C([N-]CCCl)[NH+]1SC1C(C)Br: 24.3 ± 0.8, 16.2 ± 0.8
- C=C=C=CC=O.N/C=C/C=C=O → CC#CC(C=O)C(=O)/C=C\C=N: 22.5 ± 0.8, -35.0 ± 0.8
- C1=C(c2ccccc2)C1.CN → CNC1C=CC=CC1=C1CC1: 48.7 ± 0.8, 0.9 ± 0.8
- Nc1ccc(C2=CC2)cc1.[N-]=[N+]=N → [N-]=[N+]=NC1(c2ccc(N)cc2)CC1: 29.5 ± 2.2, -39.6 ± 0.9
- C=C(C)C1=CC1.CN → CNCC(C)=C1CC1: 36.2 ± 0.6, -28.7 ± 0.6
- CN1NNC1=S.ON/C=C\Br → CN1NN[C@H]1S[C@H](Br)/C=N/O: 42.4 ± 0.8, -7.7 ± 0.8
- CC(C)C1=CC1.c1cc[nH]c1 → CC(C)C1(C2C=CN=C2)CC1: 39.8 ± 0.8, -29.8 ± 0.8
- CS.Cc1ccc(C2=CC2)cc1 → CC1=CC/C(=C2/CC2CS)C=C1: 72.8 ± 0.9, -6.4 ± 0.8
- CC(=O)OC1=CC1.[N-]=[N+]=N → CC(=O)O[C@H]1C[C@@H]1N=[N+]=[N-]: 20.7 ± 0.7, -45.0 ± 0.7
- O=C(O)CC1=CC1.O=CO → O=C(O)CC1=CC1OCO: 47.7 ± 0.4, 4.6 ± 0.4